Lowest calculated barriers found (gas phase, electronic energies; products apart; closed-shell steps only)

**C=C(C)N1C=CC=CC1**

| product | barrier (eV) | reaction energy (eV) | kind |
|---|---|---|---|
| C=C/C=C\C=N\C(=C)C | 1.54 ± 0.03 | 0.54 ± 0.03 | ring opening |
| C[C-](C)[n+]1ccccc1 | 1.70 ± 0.03 | 0.29 ± 0.03 | [1,4] hydrogen shift |
| C=CC1C=CN=C(C)C1 | 2.55 ± 0.09 | -0.12 ± 0.03 | [3,3] sigmatropic shift |
| C=C(C)C1C=CC=NC1 | 2.69 ± 0.03 | 0.03 ± 0.03 | [1,5] shift of a group |
| C=C(C)N1[C@@H]2C=CC[C@@H]21 | 3.08 ± 0.03 | 0.77 ± 0.03 |  |
| C=CC.c1ccncc1 | 3.32 ± 0.09 | -0.31 ± 0.03 | loss of propene |
| C1=CCN=CC1.C=C=C | 3.45 ± 0.03 | 1.69 ± 0.03 |  |


**C=C(C)C(F)(CC)CN**

| product | barrier (eV) | reaction energy (eV) | kind |
|---|---|---|---|
| C=N.CCC(F)=C(C)C | 2.29 ± 0.03 | 1.04 ± 0.03 |  |
| CC/C(CN)=C(/C)CF | 2.81 ± 0.03 | 0.36 ± 0.03 | [1,3] shift of a group |


**N=C(O)B1C[BH-]1[O+]1CC1=C=S**

| product | barrier (eV) | reaction energy (eV) | kind |
|---|---|---|---|
| C=C([C-]=S)OBC[B+]C(=N)O | 0.38 ± 0.03 | -1.94 ± 0.09 |  |


**CB(C)C(F)CCCS**

| product | barrier (eV) | reaction energy (eV) | kind |
|---|---|---|---|
| CB(F)C(C)CCCS | 1.33 ± 0.03 | -1.84 ± 0.03 |  |
| C=CCC(F)B(C)C.S | 3.17 ± 0.03 | 0.91 ± 0.03 | loss of hydrogen sulfide |


**N=C(F)/N=C\CP**

| product | barrier (eV) | reaction energy (eV) | kind |
|---|---|---|---|
| N/C(F)=N\C=C\P | 2.10 ± 0.02 | -0.16 ± 0.02 | [1,5] hydrogen shift |
| F.N=C=N/C=C\P | 2.37 ± 0.02 | 0.60 ± 0.02 | loss of hydrogen fluoride |
| F.N=C1N=CCP1 | 2.82 ± 0.02 | -0.21 ± 0.02 | loss of hydrogen fluoride |


**C/N=N\[C@@H]1O[C@@H]1C**

| product | barrier (eV) | reaction energy (eV) | kind |
|---|---|---|---|
| C/C=[O+]\[CH-]/N=N/C | 2.16 ± 0.09 | 1.12 ± 0.02 | ring opening |
| C=N/N=C/C(C)O | 2.38 ± 0.02 | -1.11 ± 0.02 |  |


**C=CC(C)C#CCCN=O**

| product | barrier (eV) | reaction energy (eV) | kind |
|---|---|---|---|
| C=CC(C)C#CC/C=N/O | 2.67 ± 0.03 | -0.67 ± 0.03 | [1,3] hydrogen shift |
| CC1=CCC(CCN=O)=C1 | 2.86 ± 0.03 | -1.58 ± 0.03 |  |
| C#C.CC=C=CCCN=O | 3.11 ± 0.03 | 1.69 ± 0.03 | loss of acetylene |
| C=CC(C)/C=C1\CC=NO1 | 3.16 ± 0.03 | -1.77 ± 0.03 |  |
| C=CC(C)C#CC/C=N\O | 3.17 ± 0.03 | -0.69 ± 0.03 | [1,3] hydrogen shift |


**CC1=C(CC(Cl)ON)C1**

| product | barrier (eV) | reaction energy (eV) | kind |
|---|---|---|---|
| CC1=C(/C=C/ON)C1.Cl | 1.73 ± 0.03 | 0.71 ± 0.03 | loss of hydrogen chloride |